Addition, calculated barrier and reaction energy (electronic energies, gas phase; relative to separate molecules; closed-shell steps only; from a machine-learned potential)

(barrier, reaction energy; eV)
- C=C/C=C\F.F → C=CCC(F)F: 2.12 ± 0.02, -0.78 ± 0.02
- C=C(C)C(F)(F)F.c1c[nH]cn1 → C/C(=C\C1C=NCN1)C(F)(F)F: 2.69 ± 0.04, 0.27 ± 0.04
- CC(=N)C12O[S+]1[C-]2C.C[Si]1(O)CC1 → C[C-]1[S+]2OC12C(C)(N)O[Si]1(C)CC1: 1.27 ± 0.04, -0.39 ± 0.04
- C/C=C/C1CC1.N → CC(N)CC1CC1: 2.54 ± 0.02, -0.63 ± 0.02
- C/C=C\Cc1ccccc1.Cl → C/C=C\CC1=CC=CCC1Cl: 2.04 ± 0.04, 0.60 ± 0.03
- C=CC=C.C=P → C=CC(C)P=C: 1.49 ± 0.02, -1.07 ± 0.02
- C=C/C=C/C1CCC1.O → OC/C=C\CC1CCC1: 2.58 ± 0.02, -0.22 ± 0.02
- C=C(C)C=O.c1ccncc1 → CC(=C=O)CC1CC=CC=N1: 2.58 ± 0.03, 0.55 ± 0.03
- Br.C=C/C=C\CC → C/C=C/C(Br)CC: 1.27 ± 0.02, -0.92 ± 0.02
- C=C/C=C/Cl.c1ccoc1 → ClC/C=C\Cc1ccoc1: 1.95 ± 0.09, -0.91 ± 0.03